Easiest reactions found, calculated (electronic energies, gas phase; products apart; closed-shell steps only; machine-learned potential)

# C=C1CCOC=C1S

| product | barrier (kJ/mol) | reaction energy (kJ/mol) | kind |
|---|---|---|---|
| CC1=C([S-])C=[O+]CC1 | 174 ± 2 | 100 ± 9 | [1,4] hydrogen shift |
| C=C1CCO[C@H]2S[C@@H]12 | 211 ± 2 | 22 ± 2 |  |
| C=C1CCOCC1=S | 247 ± 3 | 25 ± 2 | [1,3] hydrogen shift |

# C/C=C(\N)N(C)C(C)C

| product | barrier (kJ/mol) | reaction energy (kJ/mol) | kind |
|---|---|---|---|
| C/C=C(\[NH-])[NH+](C)C(C)C | 193 ± 3 | 140 ± 3 | [1,3] hydrogen shift |
| C=CC.CC/C(N)=N/C | 220 ± 3 | 39 ± 3 | loss of propene |
| C/C=C(\N)NC.C=CC | 302 ± 3 | 80 ± 3 | loss of propene |

# NC(=O)OC1(F)CO1

| product | barrier (kJ/mol) | reaction energy (kJ/mol) | kind |
|---|---|---|---|
| NC(=O)OCC(=O)F | 185 ± 2 | -135 ± 2 |  |
| N=C=O.OC1(F)CO1 | 217 ± 2 | 73 ± 2 | loss of isocyanic acid |
| N=C(O)OC1(F)CO1 | 225 ± 2 | 82 ± 2 | [1,3] hydrogen shift |
| NC(=O)F.O=C1CO1 | 239 ± 2 | 42 ± 2 |  |

# C[C@H]1CC(CO)=CC[C@H]1O

| product | barrier (kJ/mol) | reaction energy (kJ/mol) | kind |
|---|---|---|---|
| C=C[C@@H](CO)C[C@H](C)C=O | 265 ± 2 | 69 ± 2 |  |
| CC1C=CC=C(CO)C1.O | 281 ± 2 | 47 ± 2 | loss of water |
| C[C@H]1C[C@@H](C=O)CC[C@H]1O | 293 ± 2 | -40 ± 2 |  |
| C[C@H]1C[C@@]2(CC[C@H]1O)CO2 | 298 ± 2 | 38 ± 2 |  |
| C=C1C=C[C@@H](O)[C@@H](C)C1.O | 341 ± 2 | 36 ± 2 | loss of water |
| C/C=C(/CO)CC(C)C=O | 384 ± 2 | 49 ± 2 |  |
| CCC/C(=C\CC=O)CO | 388 ± 2 | 61 ± 2 |  |

# CC1=C[C]OC1(O)CN

| product | barrier (kJ/mol) | reaction energy (kJ/mol) | kind |
|---|---|---|---|
| C/C(C=C=O)=C(\O)CN | 73 ± 3 | -144 ± 3 | ring opening |
| C/C(C=C=O)=C(/O)CN | 90 ± 3 | -147 ± 3 | ring opening |
| CC1=C[C@H]2NC[C@]1(O)O2 | 116 ± 3 | -151 ± 3 |  |
| Cc1cc(O)oc1CN | 290 ± 3 | -203 ± 3 | [1,4] shift of a group |

# CC[SiH](C)/C(=C/N)SS

| product | barrier (kJ/mol) | reaction energy (kJ/mol) | kind |
|---|---|---|---|
| CC[Si@H](C)[C@@H](C=[NH2+])S[S-] | 154 ± 3 | 56 ± 3 | [1,3] hydrogen shift |
| CC[SiH](C)C(=S)C=N.S | 167 ± 3 | 120 ± 3 | loss of hydrogen sulfide |